Isomers, calculated energies in eV (electronic energies, gas phase; best shapes found; from a machine-learned potential, ±0.02 eV)

C=C(F)C(=N)C=O < N=C1C(F)=CC1O < CC1(F)N=C1C=O < O=CC1=C(F)CN1 < C=C(F)C1=NC1O
0.00, 0.73, 0.91, 0.96, 1.29